Calculated reactions and barriers (gas phase, electronic energies; reactants and products apart; closed-shell steps only; from a machine-learned potential)

reactant: CC(/C(C)=C\[CH2:2]O)=[C:1]=N
product: CC(/C=[CH:2]/O)=C(\C)[CH:1]=N
bonds: broken C2-H3; formed C1-H3
reaction energy: -0.60 ± 0.03 eV
barrier: 1.23 ± 0.03 eV

reactant: CC(/C(C)=C\[CH2:2][OH:3])=[C:1]=N
product: C/C(C=[CH2:2])=C(\C)[C:1](=N)[OH:3]
bonds: broken C2-O3; formed C1-O3
reaction energy: -0.87 ± 0.03 eV
barrier: 1.27 ± 0.03 eV

reactant: CC(=C=[NH:1])/C(C)=[CH:2]\CO
product: C/C(C#[N:1])=C(/C)[CH2:2]CO
bonds: broken N1-H3; formed C2-H3
reaction energy: -1.23 ± 0.03 eV
barrier: 2.94 ± 0.03 eV

---

reactant: CB(N)CC[CH:1]([CH3:2])[NH2:3]
product: CB(N)CC[CH:1]=[CH2:2].[NH3:3]
bonds: broken C1-N3, C2-H4; formed N3-H4
reaction energy: 0.74 ± 0.02 eV
barrier: 3.15 ± 0.02 eV

reactant: CB(N)C[CH2:1][CH:2](C)[NH2:3]
product: CB(N)C/[CH:1]=[CH:2]/C.[NH3:3]
bonds: broken C1-H4, C2-N3; formed N3-H4
reaction energy: 0.63 ± 0.02 eV
barrier: 3.22 ± 0.02 eV

reactant: CB(N)C[CH2:1][CH:2](C)[NH2:3]
product: CB(N)C/[CH:1]=[CH:2]\C.[NH3:3]
bonds: broken C1-H4, C2-N3; formed N3-H4
reaction energy: 0.65 ± 0.02 eV
barrier: 3.32 ± 0.02 eV

reactant: CC(N)C[CH2:3][B:1](C)[NH2:2]
product: CC(N)C[CH3:3].C[B:1]=[NH:2]
bonds: broken B1-C3, N2-H4; formed C3-H4
reaction energy: 1.32 ± 0.02 eV
barrier: 3.49 ± 0.03 eV

reactant: CC(N)CC[B:2]([CH3:1])[NH2:3]
product: CC(N)CC[B:2]=[NH:3].[CH4:1]
bonds: broken C1-B2, N3-H4; formed C1-H4
reaction energy: 1.37 ± 0.02 eV
barrier: 3.84 ± 0.03 eV

reactant: CB(N)C[CH2:1][CH:2](C)[NH2:3]
product: CB(N)C[CH3:1].C[CH:2]=[NH:3]
bonds: broken C1-C2, N3-H4; formed C1-H4
reaction energy: 0.82 ± 0.02 eV
barrier: 4.41 ± 0.02 eV

---

reactant: CC(C)=N[CH:3]=[NH:4].ClC1=C[CH2:1]N=[N:2]1
product: CC(C)=N[CH:3]([n:2]1n[cH:1]cc1Cl)[NH2:4]
bonds: broken C1-H5; formed N2-C3, H5-N4
reaction energy: -1.84 ± 0.04 eV
barrier: 0.21 ± 0.04 eV

reactant: C[C:3](C)=[N:4]C=N.ClC1=C[CH2:1]N=[N:2]1
product: C[C:3](C)([n:2]1n[cH:1]cc1Cl)[NH:4]C=N
bonds: broken C1-H5; formed N2-C3, H5-N4
reaction energy: -1.99 ± 0.04 eV
barrier: 0.52 ± 0.04 eV

reactant: CC(C)=N[CH:3]=[NH:4].ClC1=[CH:1]C[N:2]=N1
product: CC(C)=N[C@@H:3]1[N:2]2C[C@H:1](C(Cl)=N2)[NH:4]1
bonds: formed C1-N4, N2-C3
reaction energy: -0.50 ± 0.04 eV
barrier: 0.73 ± 0.04 eV

reactant: C[C:3](C)=N[CH:4]=N.Cl[C:1]1=[CH:2]CN=N1
product: C[C:3](C)(N=[C:4]=N)[C@H:2]1CN=N[C@@H:1]1Cl
bonds: broken C4-H5; formed C1-H5, C2-C3
reaction energy: -1.13 ± 0.04 eV
barrier: 1.66 ± 0.04 eV

---

reactant: CC1=C(S)[O:1][N:2]1S
product: C/C(C(S)=[O:1])=[N:2]\S
bonds: broken O1-N2
reaction energy: -2.97 ± 0.02 eV
barrier: 0.25 ± 0.02 eV

---

reactant: CSC(=[CH2:1])[O:2][C:3](=O)[CH3:4]
product: CSC([CH3:1])=[O:2].O=[C:3]=[CH2:4]
bonds: broken O2-C3, C4-H5; formed C1-H5
reaction energy: 0.51 ± 0.02 eV
barrier: 2.30 ± 0.03 eV

reactant: CS[C:2](=[CH2:1])[O:3]C(C)=[O:4]
product: CC(=[O:3])[OH:4].CS[C:2]#[CH:1]
bonds: broken C1-H5, C2-O3; formed O4-H5
reaction energy: 1.12 ± 0.02 eV
barrier: 2.33 ± 0.02 eV

reactant: C=C(SC)[O:1][C:2](=O)[CH3:3]
product: C=C(SC)[OH:1].O=[C:2]=[CH2:3]
bonds: broken O1-C2, C3-H4; formed O1-H4
reaction energy: 1.47 ± 0.02 eV
barrier: 2.96 ± 0.02 eV

reactant: C=C(OC([CH3:1])=[O:2])SC
product: C=C(OC(=[CH2:1])[OH:2])SC
bonds: broken C1-H3; formed O2-H3
reaction energy: 1.08 ± 0.02 eV
barrier: 3.24 ± 0.02 eV

---

reactant: CC(/C(C)=[C:2](\O)CN)=[CH2:1]
product: CC1=C(C)[C:2](O)(CN)[CH2:1]1
bonds: formed C1-C2
reaction energy: 0.17 ± 0.03 eV
barrier: 2.11 ± 0.03 eV

reactant: C=[C:1](/C(C)=C(/CN)[OH:3])[CH3:2]
product: C=[C:1]=C(C)C(CN)=[O:3].[CH4:2]
bonds: broken C1-C2, O3-H4; formed C2-H4
reaction energy: 0.87 ± 0.03 eV
barrier: 3.45 ± 0.03 eV

reactant: C=C(C)/C(C)=[C:1](\[OH:2])[CH2:3]N
product: C=C(C)C(C)=[C:1]=[CH:3]N.[OH2:2]
bonds: broken C1-O2, C3-H4; formed O2-H4
reaction energy: 1.05 ± 0.03 eV
barrier: 3.74 ± 0.03 eV

reactant: C=C(C)/[C:1](C)=[C:2](\O)C[NH2:3]
product: C=C(C)[C@:1]1(C)[C@@H:2](O)C[NH:3]1
bonds: broken N3-H4; formed C1-N3, C2-H4
reaction energy: 0.55 ± 0.03 eV
barrier: 3.75 ± 0.09 eV

reactant: C=C(C)/C(C)=[C:1](\[OH:2])[CH2:3]N
product: C=C(C)C(C)=[C:1]=[O:2].N[CH3:3]
bonds: broken C1-C3, O2-H4; formed C3-H4
reaction energy: 0.77 ± 0.03 eV
barrier: 4.30 ± 0.03 eV

---

reactant: CC1=C(Cl)[O:1][CH2:2][CH2:3][C:4]1=O
product: CC(C(Cl)=[O:1])=[C:4]=O.[CH2:2]=[CH2:3]
bonds: broken O1-C2, C3-C4
reaction energy: 1.16 ± 0.03 eV
barrier: 2.26 ± 0.03 eV

reactant: CC1=C(Cl)OC[CH2:1]C1=[O:2]
product: CC1=C(Cl)OC[CH:1]=C1[OH:2]
bonds: broken C1-H3; formed O2-H3
reaction energy: 0.66 ± 0.03 eV
barrier: 2.89 ± 0.03 eV

reactant: C[C:1]1=C(Cl)[O:2][CH2:3][CH2:4]C1=O
product: C[CH:1](C(=O)[CH:4]=[CH2:3])C(Cl)=[O:2]
bonds: broken O2-C3, C4-H5; formed C1-H5
reaction energy: 0.09 ± 0.03 eV
barrier: 3.17 ± 0.03 eV

reactant: C[C:1]1=[C:2](Cl)O[CH2:3]CC1=O
product: C[C@:1]12C(=O)C[C@H:3]1O[C@H:2]2Cl
bonds: broken C3-H4; formed C1-C3, C2-H4
reaction energy: 1.30 ± 0.03 eV
barrier: 3.73 ± 0.09 eV

reactant: CC1=[C:1](Cl)O[CH2:2][CH2:3][C:4]1=O
product: CC([CH:1](Cl)O[CH:2]=[CH2:3])=[C:4]=O
bonds: broken C2-H5, C3-C4; formed C1-H5
reaction energy: 1.39 ± 0.03 eV
barrier: 3.73 ± 0.09 eV

---

reactant: C1=[N:1]C[CH2:2][O:3]1
product: C([N:1]1C[CH2:2]1)=[O:3]
bonds: broken C2-O3; formed N1-C2
reaction energy: 0.73 ± 0.02 eV
barrier: 2.54 ± 0.02 eV

reactant: C1=N[CH2:1][CH2:2][O:3]1
product: C(/N=[CH:1]\[CH3:2])=[O:3]
bonds: broken C1-H4, C2-O3; formed C2-H4
reaction energy: 0.10 ± 0.02 eV
barrier: 2.97 ± 0.02 eV

reactant: C1C[O:2][CH:1]=N1
product: C(C[OH:2])[N+]#[C-:1]
bonds: broken C1-O2, C1-H3; formed O2-H3
reaction energy: 0.78 ± 0.02 eV
barrier: 3.06 ± 0.02 eV

reactant: C1C[N:2]=[CH:1]O1
product: C1C[NH:2][C:1]O1
bonds: broken C1-H3; formed N2-H3
reaction energy: 1.15 ± 0.02 eV
barrier: 3.09 ± 0.02 eV

reactant: C1[O:1][CH:2]=N[CH2:3]1
product: C([OH:1])[CH-:3][N+]#[CH:2]
bonds: broken O1-C2, C3-H4; formed O1-H4
reaction energy: 2.20 ± 0.02 eV
barrier: 3.93 ± 0.02 eV